Calculated start, saddle point and product (gas phase, electronic energies; ±3 kJ/mol)

CC[C@@H](O)[C@H](N)CCS → CC/C=C(/N)CCS.O (loss of water)

Reactant (Å):
C 2.983 -1.464 -0.677
C 1.923 -0.619 0.017
C 0.523 -0.961 -0.457
O 0.325 -2.345 -0.245
C -0.592 -0.188 0.260
N -1.856 -0.815 -0.143
C -0.517 1.316 0.012
C -1.449 2.162 0.874
S -3.196 2.010 0.365
H 2.822 -2.520 -0.478
H 2.946 -1.317 -1.757
H 3.980 -1.193 -0.335
H 2.125 0.436 -0.169
H 1.966 -0.779 1.097
H 0.448 -0.737 -1.534
H -0.636 -2.454 -0.245
H -0.474 -0.382 1.331
H -2.609 -0.562 0.481
H -2.124 -0.500 -1.068
H 0.496 1.658 0.229
H -0.703 1.523 -1.046
H -1.175 3.209 0.778
H -1.353 1.874 1.920
H -3.643 3.063 1.057

Transition state (Å), 309 kJ/mol above it:
C 2.789 -1.557 -0.764
C 1.845 -0.379 -0.602
C 0.407 -0.743 -0.749
O 0.237 -1.906 0.808
C -0.698 0.061 -0.343
N -1.918 -0.227 -1.071
C -0.476 1.473 0.168
C -1.229 1.821 1.450
S -3.030 1.854 1.170
H 2.628 -2.268 0.044
H 2.617 -2.069 -1.711
H 3.826 -1.228 -0.744
H 2.044 0.377 -1.371
H 2.007 0.105 0.360
H 0.179 -1.506 -1.484
H -0.207 -2.733 0.586
H -0.561 -0.898 0.620
H -2.725 -0.163 -0.467
H -2.062 0.436 -1.822
H 0.582 1.633 0.379
H -0.750 2.193 -0.611
H -0.926 2.807 1.797
H -1.002 1.085 2.220
H -3.369 2.239 2.405

Product (Å), at +27 kJ/mol:
C 2.819 -0.735 -0.575
C 1.911 0.286 -1.262
C 0.492 -0.192 -1.341
O -0.337 -2.425 1.044
C -0.575 0.263 -0.662
N -1.826 -0.362 -0.784
C -0.519 1.393 0.332
C -1.207 1.094 1.670
S -2.965 1.576 1.593
H 2.531 -0.868 0.468
H 2.750 -1.706 -1.063
H 3.861 -0.420 -0.600
H 2.279 0.462 -2.276
H 1.982 1.242 -0.745
H 0.321 -1.017 -2.029
H -1.229 -2.225 0.742
H 0.189 -1.834 0.498
H -2.615 0.204 -0.512
H -1.974 -0.819 -1.669
H 0.523 1.626 0.534
H -0.959 2.292 -0.112
H -0.736 1.667 2.463
H -1.130 0.035 1.906
H -3.378 0.868 2.649

Changing bonds at start, saddle and product (Å; atoms numbered as listed): C3–O4 1.41, 1.95, 3.37; C5–H17 1.09, 1.37, 2.52; O4–H17 2.64, 1.30, 0.96


C[O-].Cc1ccc(C=N)cc1 → CO.Cc1ccc([C-]=N)cc1 (hydrogen transfer between molecules)

Reactant (Å):
C 0.913 -1.602 -1.331
N 0.765 -2.561 -2.170
C -0.175 -0.806 -0.708
C 0.190 0.151 0.244
C -0.798 0.913 0.864
C -2.147 0.754 0.556
C -3.208 1.568 1.244
C -2.498 -0.195 -0.409
C -1.526 -0.966 -1.030
H 1.917 -1.306 -1.006
H -0.229 -2.712 -2.359
H 1.264 0.271 0.457
H -0.510 1.654 1.601
H -3.930 1.962 0.529
H -2.767 2.407 1.781
H -3.759 0.964 1.968
H -3.542 -0.325 -0.675
H -1.830 -1.689 -1.778
C 4.300 0.313 0.547
O 3.054 -0.080 0.176
H 4.712 1.160 -0.053
H 4.374 0.664 1.606
H 5.075 -0.486 0.467

Transition state (Å), 48 kJ/mol above it:
C 1.138 -1.172 -0.944
N 1.127 -1.695 -2.131
C -0.077 -0.445 -0.446
C 0.099 0.575 0.495
C -0.989 1.283 0.997
C -2.292 0.976 0.607
C -3.473 1.715 1.178
C -2.475 -0.062 -0.308
C -1.389 -0.757 -0.825
H 2.282 -1.044 -0.033
H 0.230 -1.504 -2.615
H 1.108 0.785 0.827
H -0.827 2.080 1.715
H -4.146 2.056 0.391
H -3.147 2.588 1.744
H -4.052 1.080 1.851
H -3.482 -0.331 -0.612
H -1.556 -1.565 -1.528
C 4.334 -0.906 0.016
O 3.141 -0.779 0.708
H 4.343 -0.339 -0.931
H 5.176 -0.535 0.617
H 4.570 -1.951 -0.248

Product (Å), at +42 kJ/mol:
C 1.160 -0.935 -0.855
N 1.254 -1.212 -2.123
C -0.043 -0.190 -0.394
C 0.084 0.895 0.481
C -1.029 1.596 0.931
C -2.321 1.211 0.569
C -3.529 1.941 1.090
C -2.458 0.112 -0.279
C -1.344 -0.567 -0.760
H 2.404 -1.436 0.305
H 0.450 -0.817 -2.652
H 1.079 1.180 0.802
H -0.897 2.451 1.587
H -4.198 2.232 0.279
H -3.235 2.846 1.623
H -4.105 1.323 1.782
H -3.453 -0.213 -0.569
H -1.469 -1.416 -1.422
C 4.290 -1.793 -0.004
O 3.210 -1.698 0.882
H 4.087 -1.257 -0.936
H 5.191 -1.367 0.452
H 4.516 -2.835 -0.267

Bond lengths, start to saddle to product (Å; atoms in order): C1–H10 1.10, 1.47, 1.77; H10–O20 2.05, 1.16, 1.02